Calculated reaction energies (gas phase, no zero-point energy; reactants and products apart; ±0.6 kcal/mol)

reaction, reaction energy (kcal/mol)
CC(Br)/C=C/O >> Br.C/C=C/C=O  9.8
CC(Br)/C=C/O >> Br.C=C/C=C/O  19.2
CC(Br)/C=C/O >> CC(Br)CC=O  -7.5
CC(Br)/C=C/O >> CC(Br)C=C=O.[H][H]  28.0
CC/N=C(/O)Cl.SC1=C(Cl)OC1 >> C/C=N/[C@@](O)(Cl)[C@]1(Cl)OC[C@H]1S  -26.9
CC/N=C(/O)Cl.SC1=C(Cl)OC1 >> CCN[C@@](O)(Cl)[C@]1(Cl)OC=C1S  -13.4
CC/N=C(/O)Cl.SC1=C(Cl)OC1 >> CCN([C@@H](O)Cl)[C@@]1(Cl)OC=C1S  -6.3
CC1CC/C1=C/N >> C/C=C1/CCC1N  1.4
CC1CC/C1=C/N >> C[C@@H]1CC[C@@H]1[C]N  31.7
CC1CC/C1=C/N >> C[C@@H]1CC[C@@H]1C=N  -2.9
CC1CC/C1=C/N >> C.N=CC1=CCC1  18.0
CC1CC/C1=C/N >> C[C@@H]1C[C@@H]2[C@@H](N)[C@@H]21  10.7
CC/C(O)=C(\CO)CF >> C=C(CO)C(=O)CC.F  0.0
CC/C(O)=C(\CO)CF >> C=C(CO)C(O)(F)CC  -5.9
CC/C(O)=C(\CO)CF >> CCC(=O)C(CO)CF  -11.2
CC/C(O)=C(\CO)CF >> C=O.CC/C(O)=C/CF  18.8
C/C=C\[C@@H]1C[C@](N)(O)C=C1C >> C/C=C\C1CC(=O)C=C1C.N  1.0
C/C=C\[C@@H]1C[C@](N)(O)C=C1C >> C/C=C\C1CC(=N)C=C1C.O  6.9
C/C=C\[C@@H]1C[C@](N)(O)C=C1C >> C=C1C=C(N)CC1/C=C\C.O  10.8
C/C=C\[C@@H]1C[C@](N)(O)C=C1C >> C/C=C\C(C)/C(C)=C\C(N)=O  -8.3
C/C=C\[C@@H]1C[C@](N)(O)C=C1C >> CC1=C[C@]2(N)C[C@H]1C[C@H](C)O2  -4.6
C/C=C\[C@@H]1C[C@](N)(O)C=C1C >> C=C(C)C(/C=C\C)CC(=N)O  5.0
CC(=C=CO)OC(C)N >> CC(=O)/C=C/O.CC=N  -12.4
CC(=C=CO)OC(C)N >> C=CN.CC(=O)/C=C\O  -17.7
CC(=C=CO)OC(C)N >> CC(O)=C=CO.CC=N  15.6
CC(=C=CO)OC(C)N >> CC#CC=O.CC(N)O  10.8
CC(=C=CO)OC(C)N >> CC#CCO.CC(N)=O  -6.1
CC1=C=C(F)CC(C)=C1 >> Cc1cc(C)cc(F)c1  -72.2
C=CN(CC(C)O)OC >> C/C=N/CC(C)O.C=O  -25.9
C=CN(CC(C)O)OC >> C/C=N\CC(C)O.C=O  -23.8
C=CN(CC(C)O)OC >> CON1C[C@@H](C)O[C@H]1C  -12.5
C=CN(CC(C)O)OC >> C/C=N/OC.C=C(C)O  3.5
C=CN(CC(C)O)OC >> C/C=N\OC.C=C(C)O  3.7